Calculated reaction energies (electronic energies, gas phase; products apart; closed-shell steps only; from a machine-learned potential, ±0.4 kcal/mol)

C=CCC(OC)C(C)=O
→ C=CC/C=C(\C)O.C=O: reaction energy 20.8 kcal/mol
→ C=C1OCCCC1OC: reaction energy 0.6 kcal/mol
→ C=CCC(OC)C(=C)O: reaction energy 9.9 kcal/mol
→ C=CC/C(OC)=C(/C)O: reaction energy 10.9 kcal/mol
→ C=CC[C@@H]1O[C@@H]1C.C=O: reaction energy 35.0 kcal/mol
→ CC(=O)[C@@H]1C[C@H](C)CO1: reaction energy -21.6 kcal/mol